Computed reactions, easiest found (electronic energies, gas phase; relative to separate molecules; products apart, ions in contact; closed-shell steps only)

reaction, barrier, reaction energy (kcal/mol)
BO.C=C(C)COS(=O)(=O)OC>>COS(=O)(=O)OCC(C)(C)BO,18.5 ± 0.8,-32.9 ± 0.8
BO.C=C(C)COS(=O)(=O)OC>>C=C(C)COBO.CO[SH](=O)=O,44.9 ± 0.8,-29.9 ± 0.8
COC(=O)COS(=O)(=O)OC.NO>>COC(=O)COS(=O)(O)(NO)OC,57.4 ± 0.9,+51.1 ± 0.9
COC(=O)COS(=O)(=O)OC.NO>>COC=O.COS(=O)(=O)OCNO,98.1 ± 0.9,+5.1 ± 0.9
COS(=O)(=O)OC.NO>>COS(=O)(=O)[O-].C[NH2+]O,50.4 ± 0.6,-26.7 ± 0.6
COS(=O)(=O)OC.NO>>CON.COS(=O)(=O)O,56.7 ± 0.7,+0.3 ± 0.6
COS(=O)(=O)OC.NO>>COS(=O)(O)(NO)OC,59.5 ± 0.7,+44.2 ± 0.6
COS(=O)(=O)OC.NO>>CO.COS(=O)(=O)NO,59.9 ± 0.6,+5.8 ± 0.6
COS(=O)(=O)OC.NO>>COS(=O)(O)(OC)ON,62.6 ± 0.7,+51.7 ± 0.6
COS(=O)(=O)OCB(O)O.c1c[nH]cn1>>CO.O=S(=O)(OCB(O)O)n1ccnc1,80.3 ± 1.1,+14.1 ± 1.1
C=CC(=C)C.COS(=O)(=O)OCC(=O)O>>C=C(C)C(C)OC(=O)COS(=O)(=O)OC,34.0 ± 1.1,-14.1 ± 1.1
C=CC(=C)C.COS(=O)(=O)OCC(=O)O>>C=CC(C)COC(=O)COS(=O)(=O)OC,47.1 ± 1.1,-10.2 ± 1.1
C=CC(=C)C.COS(=O)(=O)OCC(=O)O>>C=CC(=C)CS(=O)(O)(OC)OCC(=O)O,86.0 ± 1.1,+39.3 ± 1.1
C=CC(=C)C.COS(=O)(=O)OC>>C/C=C(/C)CCOS(=O)(=O)OC,57.5 ± 2.2,-23.4 ± 0.8
C=CC(=C)C.COS(=O)(=O)OC>>C=C(C)CCCOS(=O)(=O)OC,75.6 ± 2.2,-21.3 ± 0.8
C=CC(=C)C.COS(=O)(=O)OC>>C=CC1(C)CO1.COS(=O)OC,98.1 ± 1.1,+29.9 ± 0.8